Lowest calculated barriers found (gas phase, no zero-point energy; reactants and products apart; closed-shell steps only)

reactant: C/C=C\C(Cl)C(C)(C)C
product: C=C/C=C/C(C)(C)C.Cl
barrier: 1.81 ± 0.03 eV
reaction energy: 0.69 ± 0.03 eV

reactant: C/C=C\C(Cl)C(C)(C)C
product: C=C/C=C\C(C)(C)C.Cl
barrier: 2.37 ± 0.03 eV
reaction energy: 0.86 ± 0.03 eV

reactant: C/C=C\C(Cl)C(C)(C)C
product: C=C(C)C.CC/C=C/Cl
barrier: 2.72 ± 0.03 eV
reaction energy: 1.09 ± 0.03 eV

reactant: C[Si](C)(C)C(Cl)Cl
product: CC(Cl)[Si](C)(C)Cl
barrier: 2.43 ± 0.02 eV
reaction energy: -1.43 ± 0.02 eV

reactant: C[Si](C)(C)C(Cl)Cl
product: C=[Si](C)C.ClCCl
barrier: 4.06 ± 0.02 eV
reaction energy: 2.39 ± 0.02 eV

reactant: C[Si](C)(C)C(Cl)Cl
product: C.C=[Si](C)C(Cl)Cl
barrier: 4.15 ± 0.02 eV
reaction energy: 2.41 ± 0.02 eV

reactant: N#C[C@@H]1[C@@H]2CCC[C@H]12
product: N#CC=C1CCCC1
barrier: 2.58 ± 0.09 eV
reaction energy: -0.36 ± 0.02 eV

reactant: N#CC(Br)OCl.S=C/N=C/Br
product: N#C[C@H](Br)OS/C=N\[C@@H](Cl)Br
barrier: 0.65 ± 0.04 eV
reaction energy: -1.94 ± 0.03 eV

reactant: N#CC(Br)OCl.S=C/N=C/Br
product: ClO[C@H](Br)C1=NSC=N[C@H]1Br
barrier: 1.11 ± 0.03 eV
reaction energy: -1.30 ± 0.03 eV

reactant: N#CC(Br)OCl.S=C/N=C/Br
product: N=C([C@@H](Br)N=C=S)[C@H](Br)OCl
barrier: 1.52 ± 0.03 eV
reaction energy: -1.38 ± 0.03 eV

reactant: CCC(=C=N)C(C)(C)N
product: CC(C)=N.CCC#CN
barrier: 2.03 ± 0.03 eV
reaction energy: 1.21 ± 0.03 eV

reactant: CCC(=C=N)C(C)(C)N
product: CCC1(C=N)NC1(C)C
barrier: 2.67 ± 0.09 eV
reaction energy: 0.01 ± 0.03 eV

reactant: CCC(=C=N)C(C)(C)N
product: CCC1(C(C)(C)N)C=N1
barrier: 2.86 ± 0.03 eV
reaction energy: 0.65 ± 0.03 eV

reactant: CCC(=C=N)C(C)(C)N
product: C=C.CC(C)(N)C#CN
barrier: 2.87 ± 0.03 eV
reaction energy: 1.67 ± 0.03 eV

reactant: CCC(=C=N)C(C)(C)N
product: CCC1C(=N)NC1(C)C
barrier: 3.02 ± 0.03 eV
reaction energy: -0.61 ± 0.03 eV

reactant: CCC(=C=N)C(C)(C)N
product: C=C(C)C(=C=N)CC.N
barrier: 3.15 ± 0.03 eV
reaction energy: 0.55 ± 0.03 eV

reactant: CCC(=C=N)C(C)(C)N
product: CC(C)=N.CCC=C=N
barrier: 3.28 ± 0.03 eV
reaction energy: 0.72 ± 0.03 eV

reactant: CC1=NCC(=O)C1
product: C=NC(=C)C.[C-]#[O+]
barrier: 2.39 ± 0.02 eV
reaction energy: 1.21 ± 0.02 eV

reactant: CC1=NCC(=O)C1
product: C=C1CC(=O)CN1
barrier: 3.11 ± 0.02 eV
reaction energy: 0.37 ± 0.02 eV

reactant: CC1=NCC(=O)C1
product: C=C(C)/N=C\C=O
barrier: 3.13 ± 0.02 eV
reaction energy: 1.24 ± 0.02 eV

reactant: CC1=NCC(=O)C1
product: CC1=NCC(O)=C1
barrier: 3.17 ± 0.02 eV
reaction energy: 0.26 ± 0.02 eV

reactant: CC1=NCC(=O)C1
product: C=N/C(C)=C\C=O
barrier: 3.26 ± 0.02 eV
reaction energy: 1.06 ± 0.02 eV

reactant: CC1=NCC(=O)C1
product: CC1=NC=C(O)C1
barrier: 3.36 ± 0.02 eV
reaction energy: 0.47 ± 0.02 eV

reactant: CC1=NCC(=O)C1
product: C=C1CC2(O)CN12
barrier: 3.82 ± 0.02 eV
reaction energy: 2.31 ± 0.02 eV